Computed reactions, easiest found (gas phase, no zero-point energy; products apart; ±0.8 kcal/mol)

reactant: C=CC(CC(=O)O)S/C=C\Cl
product: O=C(O)C/C=C/CC(Cl)C=S
barrier: 27.5 kcal/mol
reaction energy: -2.6 kcal/mol

reactant: C=CC(CC(=O)O)S/C=C\Cl
product: C=C/C=C/C(=O)O.S=CCCl
barrier: 45.6 kcal/mol
reaction energy: +18.2 kcal/mol

reactant: C=CC(CC(=O)O)S/C=C\Cl
product: OC1(O)CC=C(S/C=C\Cl)C1
barrier: 69.8 kcal/mol
reaction energy: +5.2 kcal/mol

reactant: C=CC(CC(=O)O)S/C=C\Cl
product: C=CC(C)S/C=C\Cl.O=C=O
barrier: 79.0 kcal/mol
reaction energy: -4.7 kcal/mol

reactant: CC(Cl)N(C)C#CN=O
product: C=CN(C)C#CN=O.Cl
barrier: 41.1 kcal/mol
reaction energy: +18.3 kcal/mol

reactant: CC(Cl)N(C)C#CN=O
product: C=CCl.CN=C=CN=O
barrier: 49.1 kcal/mol
reaction energy: +5.7 kcal/mol

reactant: CC(Cl)N(C)C#CN=O
product: CC(Cl)N(C)C(=O)C#N
barrier: 51.5 kcal/mol
reaction energy: -99.3 kcal/mol